Calculated relative energies of isomers, kcal/mol (gas phase, electronic energies; best shapes found; from a machine-learned potential, ±0.5 kcal/mol)

isomer,energy
CCC(F)(CBr)C(C)C,0.0
CCC(Br)(CF)C(C)C,4.0
CC[C@@H](C(C)C)[C@@H](F)Br,6.5

---

isomer,energy
CN1CCOC(=S)C1,0.0
OCCN1CC(=S)C1,21.7
SC12CN(CCO1)C2,24.1
OCCN1C=C(S)C1,29.2

---

isomer,energy
N#CC(O)Br,0.0
O=N/C=C/Br,53.3
ON=C=CBr,57.5

---

isomer,energy
C[C@@H]1CN[C][C@H]1O,0.0
C[C@@H]1CN[C][C@@H]1O,0.3
CCC[NH+]=C=C[O-],8.9
O[C]C1CCCN1,12.8
CCCNC#CO,17.0
CCC/N=C\[C]O,35.0